Calculated relative energies of isomers, kcal/mol (gas phase, electronic energies; best shapes found; from a machine-learned potential, ±0.5 kcal/mol)

isomer,energy
CCC[C@H]1C(=O)N[C@]1(C)OC,0.0
CCCCC(=C=O)C(C)(N)O,6.3
CCCC(=C=O)C(C)(N)OC,16.8

isomer,energy
C=C1CC[C@](C)(CC)[C@]1(C)O,0.0
CC[C@@]1(C)CC[C@@]2(C)O[C@@]12C,1.6
C=C(CCC(C)CC)C(C)=O,2.5
C=C(CC)CC/C(C)=C(/C)O,14.2